Calculated start, saddle point and product (electronic energies, gas phase; ±2 kJ/mol)

C=CON(C)CO → C=NCO.CC=O (loss of acetaldehyde)

16
reactant, positions in Å
C 0.1 -2.6 1.3
C 0.5 -1.4 1.0
O -0.3 -0.5 0.3
N 0.5 0.6 -0.2
C 0.7 0.4 -1.6
C -0.3 1.8 0.1
O -1.6 1.8 -0.5
H 0.7 -3.2 1.8
H -0.9 -3.0 0.9
H 1.4 -0.9 1.4
H 1.2 1.3 -2.0
H 1.3 -0.5 -1.7
H -0.3 0.3 -2.1
H 0.2 2.7 -0.2
H -0.5 1.9 1.2
H -2.1 1.1 -0.2

16
transition state, 119 kJ/mol above the reactant
C 0.3 -2.1 0.4
C 0.6 -1.1 1.3
O -0.0 -0.0 1.5
N 0.6 1.2 -0.1
C 0.8 0.3 -1.2
C -0.7 1.8 -0.1
O -1.8 1.0 -0.5
H 0.8 -3.0 0.2
H -0.7 -2.0 -0.1
H 1.5 -1.3 1.9
H 1.8 0.4 -1.6
H 0.8 -0.8 -0.7
H -0.0 0.3 -1.9
H -0.7 2.6 -0.8
H -0.9 2.2 0.9
H -1.9 0.3 0.2

16
product, -134 kJ/mol relative to the reactant
C 0.2 -2.2 0.3
C 0.1 -1.4 1.6
O -0.7 -0.5 1.7
N 0.9 1.8 -0.8
C 0.8 0.8 -1.7
C -0.4 2.1 -0.2
O -1.5 1.3 -0.4
H 0.1 -3.3 0.6
H -0.4 -1.9 -0.5
H 0.7 -1.7 2.4
H 1.7 0.5 -2.2
H 1.3 -2.1 -0.0
H -0.1 0.3 -1.9
H -0.6 3.1 -0.5
H -0.1 2.2 0.9
H -1.5 0.6 0.2

Changing bonds at start, saddle and product (Å; atoms numbered as listed): O3-N4 1.44, 2.08, 3.71; C5-H12 1.09, 1.17, 3.39; C1-H12 3.82, 1.76, 1.09